Isomers by computed energy, kcal/mol (gas phase, no zero-point energy; best shapes found; machine-learned potential)

isomer,energy
CC(N)=C=NC(=O)S,0.0
CC(N)=C=NC(O)=S,3.5 ± 0.6
NC1=C(/N=C(/O)S)C1,25.1 ± 0.6

isomer,energy
CCN1CS[C@H](C)[C@H]1C,0.0
C/C=C(\C)N(CC)CS,16.0 ± 0.7
CC/C(C)=[N+](/CC)C[S-],28.6 ± 0.7
C/C=C(\C)[NH+](CC)C[S-],35.3 ± 0.7

isomer,energy
COC(=O)CC(=O)CC=O,0.0
CO[C@@]12CC(=O)C[C@@H](O1)O2,17.8 ± 0.4
CO[C@@]12C=C(O)C[C@@H](O1)O2,33.5 ± 0.4
CO[C@@]12CC(O)=C[C@@H](O1)O2,38.5 ± 0.4

isomer,energy
CCPCCN=[PH2]O,0.0
CCPCN(P)CO,13.5 ± 0.6
CCPON(P)CC,35.1 ± 0.6
CCPCCN(O)P,43.0 ± 0.6

isomer,energy
CC(N)C1=C(Br)C(=S)CCC1,0.0
CC(N)C1=C(Br)C(S)=CCC1,5.3 ± 0.8
C[C@H]1N[C@]12CCCC(=S)[C@@H]2Br,10.6 ± 0.8
C[C@H]1N[C@]12CCCC(S)=C2Br,14.3 ± 0.8
C[C@H](N)[C@H]1CC[C@H]2SC2=C1Br,26.0 ± 0.8

isomer,energy
C[C@H](C=O)[C@@](O)(Cl)Br,0.0
OC/C(CCl)=C(\O)Br,9.9 ± 0.6
C=C(CO)C(O)(Cl)Br,13.4 ± 0.6
OC[C@]1(Cl)C[C@@]1(O)Br,20.2 ± 0.6
C[C@]1([C@@](O)(Cl)Br)CO1,20.4 ± 0.6

isomer,energy
NC1CC(=S)CNP1SS,0.0
NC1C=C(S)CNP1SS,1.4 ± 0.7
N[C@H]1C[C@@]2(S)CN2P1SS,20.3 ± 0.7

isomer,energy
C=NC(C)(F)CN,0.0
C/C(=C\N)NCF,3.2 ± 0.5
C/C(CN)=N\CF,4.5 ± 0.5

isomer,energy
CC[C@H]1S[C@@H]1C,0.0
CC[C@H]1S[C@H]1C,1.2 ± 0.4
C=CC(S)CC,6.9 ± 0.4
CC/C=C\CS,7.8 ± 0.4

isomer,energy
C=C1SC=C1C=C=S,0.0
C=C1SC=C1C#CS,12.9 ± 0.6
C=C=C(C#CS)C=S,24.6 ± 0.6
C#CSC=C=C=CS,39.9 ± 0.6
CC1=[S+]C=C1C#C[S-],40.2 ± 2.9